Computed reactions, easiest found (electronic energies, gas phase; reactants and products apart; closed-shell steps only)

From CC(=[OH+])CC/C(=N\O)C1CO1
→ CC(=O)CC/C(=[NH+]\O)C1CO1: activation energy 47.9 ± 0.8 kcal/mol, reaction energy -11.1 ± 0.8 kcal/mol
→ CC(=O)/C(CCC(C)=[OH+])=N/O: activation energy 62.4 ± 2.2 kcal/mol, reaction energy -26.3 ± 0.8 kcal/mol
→ C[C-]1CC[C@@](N=[OH+])([C@@H]2CO2)[OH+]1: activation energy 79.9 ± 2.2 kcal/mol, reaction energy +75.0 ± 2.1 kcal/mol  (ring closure (ring of 5))


From C=CCCN(C)/C=C\c1cccs1
→ C=CCCC1C=CS/C1=C/C=N/C: activation energy 61.1 ± 0.9 kcal/mol, reaction energy +6.2 ± 0.9 kcal/mol  ([1,5] shift of a group)


From C=CN(C)CS(C)=O
→ C=CN(C)[CH-][S+](C)O: activation energy 46.6 ± 0.6 kcal/mol, reaction energy +27.8 ± 0.6 kcal/mol  ([1,3] hydrogen shift)
→ C=CN(C)C[S+]([CH2-])O: activation energy 50.1 ± 0.6 kcal/mol, reaction energy +27.3 ± 0.6 kcal/mol  ([1,3] hydrogen shift)
→ CC/C=[N+](\C)CS[O-]: activation energy 64.3 ± 2.1 kcal/mol, reaction energy +20.2 ± 0.6 kcal/mol  ([1,5] shift of a group)
→ [CH2-][S+]1CN(C)CCO1: activation energy 81.5 ± 0.6 kcal/mol, reaction energy +22.8 ± 0.6 kcal/mol
→ [CH2-][S+](C)OC/C=N\C: activation energy 88.7 ± 0.6 kcal/mol, reaction energy +32.2 ± 0.6 kcal/mol  ([3,3] sigmatropic shift)
→ CSCN(C)C1CO1: activation energy 89.3 ± 2.1 kcal/mol, reaction energy -0.2 ± 0.6 kcal/mol


From OC1OCNP1.SC1CO1
→ O[C@@H](S)CO[C@@H]1OCNP1: activation energy 46.7 ± 0.8 kcal/mol, reaction energy -30.6 ± 0.7 kcal/mol


From C/C(N)=C/Cl.CC(C)=CCF
→ CC(=N)C(Cl)C(C)(C)CCF: activation energy 33.4 ± 0.8 kcal/mol, reaction energy -21.2 ± 0.8 kcal/mol  (addition)
→ CC(=N)[C@@H](Cl)[C@H](CF)C(C)C: activation energy 37.3 ± 0.8 kcal/mol, reaction energy -19.1 ± 0.8 kcal/mol  (addition)
→ C/C(=C/Cl)NC(CF)C(C)C: activation energy 63.8 ± 0.8 kcal/mol, reaction energy -16.2 ± 0.8 kcal/mol  (addition)


From C[C@@]1(Br)C=CN[C@](O)(F)N=C1
→ CC1(Br)C=CNC(=O)N=C1.F: activation energy 30.9 ± 0.8 kcal/mol, reaction energy -2.5 ± 0.8 kcal/mol  (loss of hydrogen fluoride)
→ CC(Br)(/C=N\C(=O)F)CC=N: activation energy 33.1 ± 0.8 kcal/mol, reaction energy +2.2 ± 0.8 kcal/mol
→ CC(Br)(C=N)/C=C\NC(=O)F: activation energy 38.2 ± 0.8 kcal/mol, reaction energy -10.9 ± 0.8 kcal/mol
→ C[C@@]1(Br)[C@H](C=N)[C@@H]1/N=C(/O)F: activation energy 43.3 ± 0.8 kcal/mol, reaction energy +19.2 ± 0.8 kcal/mol  ([3,3] sigmatropic shift)
→ CC1(Br)C=CN=C(O)N=C1.F: activation energy 48.2 ± 0.8 kcal/mol, reaction energy +4.5 ± 0.8 kcal/mol  (loss of hydrogen fluoride)
→ CC(Br)(/C=C\N)/C=N\C(=O)F: activation energy 48.8 ± 0.8 kcal/mol, reaction energy -1.5 ± 0.8 kcal/mol
→ C[C@@]1(Br)[C@@H]2C=N[C@](O)(F)N[C@@H]21: activation energy 66.2 ± 0.8 kcal/mol, reaction energy +9.2 ± 0.8 kcal/mol


From CCOC1C=CN(C)C1
→ CC=O.CN1CC=CC1: activation energy 48.5 ± 0.6 kcal/mol, reaction energy +10.4 ± 0.6 kcal/mol  (loss of acetaldehyde)
→ CCOC1C[C]N(C)C1: activation energy 65.1 ± 0.6 kcal/mol, reaction energy +25.0 ± 0.6 kcal/mol  ([1,2] hydrogen shift)
→ C=C.CN1C=CC(O)C1: activation energy 71.6 ± 0.6 kcal/mol, reaction energy +17.0 ± 0.6 kcal/mol  (loss of ethylene)
→ C=C(C/C=N/C)OCC: activation energy 77.3 ± 0.7 kcal/mol, reaction energy +3.0 ± 0.6 kcal/mol


From C=CN(C)COc1ccccc1
→ C=CN(C)COC1=CC=C=CC1: activation energy 111.0 ± 0.9 kcal/mol, reaction energy +74.7 ± 0.8 kcal/mol


From C=CN(C)Cc1ccc(F)cc1
→ C=C1C=CC(F)=CC1C/C=N\C: activation energy 51.0 ± 0.9 kcal/mol, reaction energy +25.2 ± 0.8 kcal/mol  ([3,3] sigmatropic shift)


From CC(N)OCNC=O
→ CC=N.O=CNCO: activation energy 47.8 ± 0.6 kcal/mol, reaction energy +16.0 ± 0.6 kcal/mol
→ C=O.CC=N.NC=O: activation energy 49.5 ± 0.6 kcal/mol, reaction energy +35.1 ± 0.6 kcal/mol
→ CC(N)OC/N=C/O: activation energy 53.0 ± 0.6 kcal/mol, reaction energy +14.0 ± 0.6 kcal/mol  ([1,3] hydrogen shift)
→ C=NC=O.CC(N)O: activation energy 55.3 ± 0.6 kcal/mol, reaction energy +30.1 ± 0.6 kcal/mol
→ CC(N)OCOC=N: activation energy 59.0 ± 0.6 kcal/mol, reaction energy +15.8 ± 0.6 kcal/mol  ([1,3] shift of a group)
→ CC=O.NCNC=O: activation energy 68.3 ± 0.6 kcal/mol, reaction energy +12.0 ± 0.6 kcal/mol  (loss of acetaldehyde)
→ C=N.CC(N)OC=O: activation energy 70.0 ± 0.6 kcal/mol, reaction energy +20.2 ± 0.6 kcal/mol
→ C=COCNC=O.N: activation energy 78.7 ± 0.6 kcal/mol, reaction energy +24.2 ± 0.6 kcal/mol  (loss of ammonia)
→ C.N=COCNC=O: activation energy 94.6 ± 2.1 kcal/mol, reaction energy +11.6 ± 0.6 kcal/mol  (loss of methane)


From C=CCN(C)/C=C\Cl
→ C=CCC(Cl)/C=N/C: activation energy 40.5 ± 0.6 kcal/mol, reaction energy -12.4 ± 0.6 kcal/mol  ([3,3] sigmatropic shift)
→ C=CCC(Cl)/C=N\C: activation energy 40.6 ± 0.6 kcal/mol, reaction energy -8.5 ± 0.6 kcal/mol  ([3,3] sigmatropic shift)


From CB1CCN1C.N/C(S)=C\CF
→ CCN(C)B(C)N/C(S)=C\CF: activation energy 37.2 ± 0.8 kcal/mol, reaction energy -44.4 ± 0.8 kcal/mol